Lowest calculated barriers found (gas phase, electronic energies; products apart; ±0.6 kcal/mol)

# C[Si](C)(C)CCC(=O)O

| product | barrier (kcal/mol) | reaction energy (kcal/mol) | kind |
|---|---|---|---|
| C.C[Si]1(C)CCC(=O)O1 | 53.6 | -15.4 | loss of methane |
| C[Si](C)(C)OC1(O)CC1 | 61.3 | +12.0 |  |
| CC1(O)CC[Si](C)(C)O1 | 66.6 | -16.6 |  |
| CC[Si](C)(C)C.O=C=O | 76.4 | -4.0 | loss of carbon dioxide |
| C[Si](C)(C)CC=C=O.O | 77.9 | +37.9 | loss of water |
| C[Si](C)(C)CC=C(O)O | 78.5 | +25.3 | [1,3] hydrogen shift |